Calculated reaction path (gas phase, no zero-point energy; from a machine-learned potential, ±0.7 kcal/mol)

CON([C@H](C)O)[C@@H]1CCO1 → CON([C]CCO)C(C)O

Reactant (Å):
C 1.045 -1.485 2.408
O 1.407 -0.660 1.318
N 0.248 -0.433 0.500
C 0.569 -1.067 -0.783
C -0.455 -0.777 -1.862
O 0.675 -2.455 -0.570
C 0.030 0.987 0.513
C -1.314 1.569 0.058
C -0.453 2.521 -0.780
O 0.742 1.766 -0.482
H 1.938 -1.571 3.021
H 0.738 -2.472 2.064
H 0.241 -1.032 2.992
H 1.562 -0.750 -1.102
H -0.200 -1.391 -2.723
H -1.456 -1.054 -1.528
H -0.446 0.265 -2.166
H -0.194 -2.769 -0.303
H 0.313 1.308 1.514
H -1.913 2.011 0.848
H -1.919 0.888 -0.526
H -0.385 3.535 -0.386
H -0.648 2.557 -1.851

Transition state (Å), 48 kcal/mol above it:
C 1.854 -0.691 2.120
O 1.681 -1.107 0.767
N 0.514 -0.641 0.158
C 0.413 -1.392 -1.122
C -0.320 -0.660 -2.222
O -0.093 -2.664 -0.872
C -0.216 0.261 0.709
C -1.429 0.949 0.227
C -0.878 2.441 0.214
O 0.072 2.569 1.162
H 2.758 -1.209 2.421
H 1.015 -1.016 2.733
H 1.990 0.387 2.193
H 1.456 -1.530 -1.394
H -0.059 -1.147 -3.159
H -1.398 -0.731 -2.098
H -0.036 0.388 -2.272
H -1.051 -2.611 -0.827
H 0.128 0.727 1.626
H -2.172 0.850 1.022
H -1.848 0.616 -0.713
H -1.748 3.117 0.326
H -0.511 2.584 -0.827

Product (Å), at 20 kcal/mol:
C 2.709 0.032 0.937
O 2.056 -0.840 0.031
N 0.636 -0.614 -0.020
C 0.166 -1.549 -1.084
C 0.107 -0.821 -2.408
O -1.030 -2.156 -0.719
C 0.078 0.245 0.726
C -1.405 0.460 0.586
C -1.763 1.799 1.225
O -1.291 1.856 2.551
H 3.755 -0.246 0.842
H 2.358 -0.120 1.956
H 2.556 1.075 0.667
H 0.914 -2.336 -1.104
H -0.162 -1.521 -3.195
H -0.632 -0.021 -2.374
H 1.077 -0.384 -2.635
H -1.757 -1.553 -0.892
H -0.385 1.525 2.503
H -1.912 -0.334 1.140
H -1.770 0.451 -0.449
H -2.844 1.930 1.261
H -1.341 2.612 0.626

Changing bonds at start, saddle and product (Å; atoms numbered as listed): C7–O10 1.45, 2.37, 2.79; C7–H19 1.09, 1.09, 2.24; O10–H19 2.09, 1.90, 0.97